Calculated reactions (gas phase, no zero-point energy; from a machine-learned potential, ±0.019 eV)

Start: CC(N)=[N+](C)C
* CC(=N)[NH+](C)C, activation energy 2.38 eV
* C=C(N)[NH+](C)C, activation energy 3.44 eV
* CC/C(N)=[NH+]/C, activation energy 4.31 eV